Calculated reactions, lowest barriers found (gas phase, no zero-point energy; relative to separate molecules; products apart, ions in contact; closed-shell steps only)

{
  "reactant": "N#CC1(Cl)OCCS1",
  "reactions_kcal_mol": [
    {
      "product": "C=CSC(O)(Cl)C#N",
      "barrier": 74.2,
      "reaction_energy": 11.7,
      "error": 0.6
    },
    {
      "product": "N=C=C(Cl)SCC=O",
      "barrier": 74.6,
      "reaction_energy": 23.6,
      "error": 0.6
    },
    {
      "product": "CC=O.N#CC(=S)Cl",
      "barrier": 78.4,
      "reaction_energy": 19.5,
      "error": 0.6,
      "type": "loss of acetaldehyde"
    }
  ]
}

{
  "reactant": "C=C1NO1.NB1C/C1=C/S",
  "reactions_kcal_mol": [
    {
      "product": "C=C1[N-][O+]1B(N)C/C=C/S",
      "barrier": 14.0,
      "reaction_energy": -41.5,
      "error": 0.7
    }
  ]
}

{
  "reactant": "C[Si@]12C[C@H]1SS2.Cn1[nH]n(F)n(N)o1",
  "reactions_kcal_mol": [
    {
      "product": "C[Si]1(F)CC=[S+]S1.Cn1[nH][n-]n(N)o1",
      "barrier": 8.8,
      "reaction_energy": -79.3,
      "error": 2.2
    }
  ]
}

{
  "reactant": "CSN(S)C(C)(F)CO",
  "reactions_kcal_mol": [
    {
      "product": "C=C(CO)N(S)SC.F",
      "barrier": 38.6,
      "reaction_energy": 19.8,
      "error": 0.7,
      "type": "loss of hydrogen fluoride"
    },
    {
      "product": "C[SH+]N([S-])C(C)(F)CO",
      "barrier": 41.0,
      "reaction_energy": 35.4,
      "error": 0.6,
      "type": "[1,3] hydrogen shift"
    },
    {
      "product": "C=S.CC(F)(CO)NS",
      "barrier": 62.8,
      "reaction_energy": 15.3,
      "error": 0.6
    },
    {
      "product": "C/S(=N\\S)C(C)(F)CO",
      "barrier": 74.2,
      "reaction_energy": 28.8,
      "error": 2.1,
      "type": "[1,2] shift of a group"
    },
    {
      "product": "[CH2-][SH+]N(S)C(C)(F)CO",
      "barrier": 75.1,
      "reaction_energy": 49.1,
      "error": 0.6,
      "type": "[1,2] hydrogen shift"
    },
    {
      "product": "C=O.CSN(S)C(C)F",
      "barrier": 105.3,
      "reaction_energy": 20.8,
      "error": 0.6,
      "type": "loss of formaldehyde"
    }
  ]
}

{
  "reactant": "COC(=O)SC(=O)C1=C(C)C1",
  "reactions_kcal_mol": [
    {
      "product": "COC(=S)OC1(C)CC1=C=O",
      "barrier": 26.4,
      "reaction_energy": 5.8,
      "error": 0.8,
      "type": "[3,3] sigmatropic shift"
    },
    {
      "product": "COC1(C)CC1=C=O.O=C=S",
      "barrier": 39.6,
      "reaction_energy": -3.0,
      "error": 0.8
    },
    {
      "product": "C=C1C/C1=C(/O)SC(=O)OC",
      "barrier": 44.0,
      "reaction_energy": 6.5,
      "error": 0.8,
      "type": "[1,5] hydrogen shift"
    }
  ]
}

{
  "reactant": "C[C@H]1OC=N[C@]1(C)O",
  "reactions_kcal_mol": [
    {
      "product": "CC(=O)C(C)OC=N",
      "barrier": 50.1,
      "reaction_energy": 9.2,
      "error": 0.6
    },
    {
      "product": "CC1=N[C@@H](O)O[C@@H]1C",
      "barrier": 65.8,
      "reaction_energy": 1.6,
      "error": 0.6,
      "type": "[1,3] shift of a group"
    },
    {
      "product": "C=CC(C)(O)/N=C\\O",
      "barrier": 65.8,
      "reaction_energy": 14.6,
      "error": 0.6
    },
    {
      "product": "C=C1N=COC1C.O",
      "barrier": 69.4,
      "reaction_energy": 16.2,
      "error": 0.6,
      "type": "loss of water"
    },
    {
      "product": "[C-]#[N+][C@](C)(O)[C@@H](C)O",
      "barrier": 74.8,
      "reaction_energy": 22.2,
      "error": 0.6
    },
    {
      "product": "C=CC(C)(O)NC=O",
      "barrier": 81.3,
      "reaction_energy": 2.6,
      "error": 0.6
    },
    {
      "product": "CCO/C=N\\C(C)=O",
      "barrier": 81.7,
      "reaction_energy": 8.0,
      "error": 0.6
    }
  ]
}